Calculated reactions, lowest barriers found (gas phase, electronic energies; relative to separate molecules; products apart, ions in contact; closed-shell steps only; from a machine-learned potential)

Start: O=CN1OC=CCP1

| product | barrier (kcal/mol) | reaction energy (kcal/mol) |
|---|---|---|
| O=C[N+]#[PH]C/C=C\[O-] | 13 ± 1 | 1 ± 1 |
| C=CC=O.O=CN=P | 20 ± 1 | 7 ± 1 |

Start: CCC(N)CC(C)(C)CO

| product | barrier (kcal/mol) | reaction energy (kcal/mol) |
|---|---|---|
| C/C=C/N.CC(C)(C)CO | 84 ± 2 | 17 ± 1 |
| C=O.CCC(N)CC(C)C | 93 ± 1 | 19 ± 1 |
| CC.CC(C)(CO)CC=N | 100 ± 1 | 17 ± 1 |
| CC(C)(C)CO.CCC=N | 102 ± 1 | 15 ± 1 |

Start: C=CC(C)(S)/N=C/S

| product | barrier (kcal/mol) | reaction energy (kcal/mol) |
|---|---|---|
| C=CC(C)(S)NC=S | 28 ± 1 | -7 ± 1 |
| C[C@@H]1N(C=S)[C@@]1(C)S | 54 ± 1 | 5 ± 1 |
| C[C@@H]1S[C@]1(C)/N=C/S | 55 ± 1 | -9 ± 1 |
| C[C@@H]1N(C=S)[C@]1(C)S | 56 ± 1 | 5 ± 1 |
| CC1=N[C@@H](S)C[C@H]1S | 60 ± 1 | -22 ± 1 |

Start: N/C=C1/CC1Br.S=C1CN1

| product | barrier (kcal/mol) | reaction energy (kcal/mol) |
|---|---|---|
| N=C[C@@]1([C@]2(S)CN2)C[C@H]1Br | 10 ± 1 | -36 ± 1 |
| N=C1C[C@@]2(C[C@@H]2Br)[C@H](N)S1 | 18 ± 1 | -74 ± 1 |
| N=C[C@@]1(S[C@H]2CN2)C[C@H]1Br | 21 ± 1 | -34 ± 1 |
| N=C[C@@]1(S[C@@H]2CN2)C[C@@H]1Br | 22 ± 1 | -35 ± 1 |
| NC[C@@]1(SC2=NC2)C[C@H]1Br | 23 ± 1 | -28 ± 1 |
| N[C@@H](SC1=CN1)[C@@H]1C[C@H]1Br | 39 ± 1 | 6 ± 1 |

Start: C=NNSCC.NC(O)S

| product | barrier (kcal/mol) | reaction energy (kcal/mol) |
|---|---|---|
| CCSNNCSC(N)O | 39 ± 1 | -14 ± 1 |

Start: C[C@@](F)(Br)N[C@@H]1CC1(O)O

| product | barrier (kcal/mol) | reaction energy (kcal/mol) |
|---|---|---|
| C/C(F)=[NH+]/C1CC1(O)O.[Br-] | 20 ± 1 | 1 ± 1 |
| C/C(Br)=N/C1CC1(O)O.F | 44 ± 1 | 8 ± 1 |
| CC(F)(Br)NCCC(=O)O | 51 ± 1 | -36 ± 1 |
| C[C@@H](N[C@](C)(F)Br)C(=O)O | 54 ± 1 | -39 ± 1 |
| C[C@@](F)(Br)N[C@@H]1CC1=O.O | 56 ± 1 | 26 ± 1 |
| CC(F)(Br)/N=C/C[C]O.O | 69 ± 1 | 48 ± 1 |